Easiest computed reactions found for CN=C=O, by partner (gas phase, electronic energies; relative to separate molecules; ±0.5 kcal/mol)

| partner | products | barrier (kcal/mol) | reaction energy (kcal/mol) |
|---|---|---|---|
| methylenetrimethylphosphorane | C/N=C1\CP(C)(C)(C)O1 | -1.0 | -20.3 |
| formaldehyde oxide | C/N=C1/OCOO1 | 2.3 | -39.3 |
| formic acid | CNC(=O)OC=O | 10.3 | -13.3 |
| diazomethane | C/N=C(\[O-])C[N+]#N | 15.4 | 13.1 |
| vinyl alcohol | CNC(=O)CC=O | 18.7 | -27.2 |
| methyl azide | Cn1nnn(C)c1=O | 24.7 | -30.5 |
| phosphaethene | CN1PCC1=O | 26.1 | -31.3 |
| hydrazoic acid | CNC(=O)N=[N+]=[N-] | 27.9 | -21.8 |
| methanol | CNC(=O)OC | 29.5 | -26.4 |
| silane | CN([SiH3])C=O | 31.3 | -32.3 |
| performic acid | CNC(=O)OOC=O | 31.4 | -18.3 |
| hydroxylamine | CNC(=O)ON | 31.8 | -23.7 |
| furan | CN1C(=O)[C@H]2C=C[C@@H]1O2 | 39.2 | 4.7 |
| imidazole | CN1C(=O)[C@H]2C=N[C@@H]1N2 | 40.4 | 10.9 |
| pyrrole | CNC(=O)n1cccc1 | 41.2 | -19.8 |
| N,N-dimethylvinylamine | C=NC(=O)C(C)N(C)C | 42.4 | -4.9 |